Loss of isocyanic acid, calculated barrier and reaction energy (gas phase, electronic energies; products apart; closed-shell steps only; ±0.6 kcal/mol)

barrier, reaction energy in kcal/mol
CC(C)(F)NC(N)=O | CC(C)(N)F.N=C=O | 48.6 | 17.4
CC([SiH3])SNC(N)=O | CC([SiH3])SN.N=C=O | 56.3 | 24.0
N#CON1CC1 | C1=NC1.N=C=O | 19.7 | -34.2
N=C(O)C(F)=C=C=S | FC=C=C=S.N=C=O | 81.6 | 5.5
N=C(O)C(F)=C=C=S | FC#CC=S.N=C=O | 65.2 | 25.7
CC(C=N)C(=S)C(=N)O | CC([C]S)C=N.N=C=O | 54.8 | 52.3
CO/C=C(\F)C(=N)O | CO/C=C\F.N=C=O | 70.5 | 8.9
C=CC(=N)C(N)=O | CC=C=N.N=C=O | 69.3 | 25.6